Isomers, calculated energies in kcal/mol (gas phase, no zero-point energy; best shapes found; ±0.5 kcal/mol)

NNC(=O)/C(F)=C\C=S  0.0
NNC(=O)C1(F)CC1=S  22.0
NN/C(O)=C(\F)C=C=S  27.7
NNC1(O)C(=S)C=C1F  30.1

CNC(=P)C=C=O  0.0
C/N=C(\P)C=C=O  2.8
CNC(P)=C=C=O  7.7
CNC1=[PH]=C1C=O  13.4
CNC1PC1=C=O  14.6
CNC(=P)C#CO  30.0
C[NH2+]C(=P)C#C[O-]  33.9